Calculated relative energies of isomers, kJ/mol (electronic energies, gas phase; best shapes found; machine-learned potential, ±2 kJ/mol)

| isomer | energy |
|---|---|
| CCC(=N)C(=O)CO | 0 |
| CCC1NOCC1=O | 138 |
| C/C=C/C(=O)CON | 187 |
| CCC1NOC=C1O | 194 |
| CC[C@H]1N2OC[C@]12O | 285 |

| isomer | energy |
|---|---|
| CCOC1=CC2(CC2)C1=O | 0 |
| CCOC(=C=O)C=C1CC1 | 91 |
| CCO[C@]12C(=O)[C@H]1C21CC1 | 114 |

| isomer | energy |
|---|---|
| CP(C)NC(=O)[SiH3] | 0 |
| CP(C)OC(=N)[SiH3] | 34 |
| CP(C)/N=C(/O)[SiH3] | 41 |
| CP(C)NC(O)=[SiH2] | 150 |

| isomer | energy |
|---|---|
| CC1=NC(C)CN1N | 0 |
| CC1=NC(C)N(N)C1 | 28 |
| C[C@H]1N(N)C[C@@H]2CN21 | 143 |